Isomers by computed energy, kcal/mol (gas phase, no zero-point energy; best shapes found)

| isomer | energy |
|---|---|
| C[C@H]1C(=O)[C@@H]2C=CC[C@H]12 | 0.0 |
| CC(=C=O)C1C=CCC1 | 6.5 ± 0.4 |
| C[C@]1(C=O)[C@H]2C=CC[C@H]21 | 9.2 ± 0.4 |

| isomer | energy |
|---|---|
| C#C[C@H]1CC(=O)[C@H]1Cl | 0.0 |
| C#C/C=C(\Cl)C(=C)O | 0.3 ± 0.6 |
| C=C1[C@H]2CC(=O)[C@@]12Cl | 1.8 ± 0.6 |
| C#CC(C)C(Cl)=C=O | 7.0 ± 0.6 |
| C#CC1CC(O)=C1Cl | 9.0 ± 0.6 |
| C#C[C@]12C[C@@]1(O)[C@@H]2Cl | 34.0 ± 0.6 |

| isomer | energy |
|---|---|
| CC([S-])N(N)C(=[NH2+])CF | 0.0 |
| CC(S)N(N)/C(N)=C/F | 0.6 ± 0.6 |
| CC([S-])[NH+](N)/C(N)=C/F | 25.2 ± 0.6 |

| isomer | energy |
|---|---|
| CC1=C=CC(C)CN1N | 0.0 |
| C#CC(C)N(N)CC=C | 3.4 ± 0.6 |
| CC1=C2CC2(C)CN1N | 7.6 ± 0.7 |

| isomer | energy |
|---|---|
| [O+]#CC=[SiH-] | 0.0 |
| [SiH2]=C1[C]O1 | 85.2 ± 0.3 |
| O1C2=C1[SiH2]2 | 101.3 ± 0.3 |

| isomer | energy |
|---|---|
| FCC(=S)OCc1ccc(Cl)cc1 | 0.0 |
| C=C1C=CC(Cl)=CC1SC(=O)CF | 16.0 ± 0.9 |
| FC[C@]12OCC3=C[C@H]1C(Cl)=C[C@@H]3S2 | 74.0 ± 1.0 |